Isomers, calculated energies in kcal/mol (electronic energies, gas phase; best shapes found; machine-learned potential, ±0.6 kcal/mol)

| isomer | energy |
|---|---|
| C=C1ONC(=N)C1(C)C | 0.0 |
| C=C(ON)C(C)(C)C#N | 3.8 |
| C/C(CC#N)=C(/C)ON | 4.4 |
| C=C(ON)C(=C)C(C)=N | 21.0 |
| C=C(ON)C1(C)CC1=N | 40.6 |